Calculated relative energies of isomers, eV (gas phase, no zero-point energy; best shapes found)

| isomer | energy |
|---|---|
| O=NCSCO | 0.00 |
| COCSN=O | 0.11 ± 0.02 |
| CSCON=O | 0.17 ± 0.02 |

| isomer | energy |
|---|---|
| O=C(O)[C@@H]1C[C@H]2P[C@H]2C1 | 0.00 |
| O=C1O[C@H]2C[C@@H]1C[C@@H]2P | 0.12 ± 0.03 |
| O=C1O[C@]2(P)CC[C@H]1C2 | 0.13 ± 0.03 |
| O=C(O)C1CC=C(P)C1 | 0.13 ± 0.03 |

| isomer | energy |
|---|---|
| N/C=N\C(F)Br | 0.00 |
| NC(Br)/N=C\F | 0.19 ± 0.02 |
| N[C@H]1[C@H](F)N1Br | 1.87 ± 0.02 |

| isomer | energy |
|---|---|
| C=C=C(NC)C(=C)C | 0.00 |
| C#CC(NC)=C(C)C | 0.06 ± 0.02 |
| C#C[C@]1(NC)C[C@H]1C | 0.54 ± 0.02 |
| C=C1C(=C(C)C)N1C | 0.65 ± 0.02 |

| isomer | energy |
|---|---|
| O=C1CNC1Cl | 0.00 |
| O=CC1(Cl)CN1 | 0.25 ± 0.02 |
| OC1NC=C1Cl | 0.64 ± 0.02 |
| Cl[C@]12CN[C@H]1O2 | 1.21 ± 0.02 |
| ClC1=[O+][CH-]NC1 | 1.85 ± 0.02 |

| isomer | energy |
|---|---|
| OCC(F)C(=S)Cl | 0.00 |
| F[C@@H]1SOC[C@H]1Cl | 0.18 ± 0.02 |
| F[C@H]1COS[C@@H]1Cl | 0.24 ± 0.02 |

| isomer | energy |
|---|---|
| O=C1OC=C(O)C1=O | 0.00 |
| O=C1COC(=O)C1=O | 0.08 ± 0.01 |
| O=C/C(O)=C1/OC1=O | 1.55 ± 0.01 |

| isomer | energy |
|---|---|
| O=C=C=CC1=C=NC=C1O | 0.00 |
| [O-]C1=C[N+]#C/C1=C/C#CO | 0.78 ± 0.09 |
| O=C1C=NC2=C1C2C#CO | 1.31 ± 0.09 |

| isomer | energy |
|---|---|
| CC1SBOCS1 | 0.00 |
| B1OCSCCS1 | 0.27 ± 0.02 |
| CCSBOC=S | 0.50 ± 0.02 |
| C=CSBOCS | 0.91 ± 0.02 |
| CC1S[BH2-]OC=[S+]1 | 1.46 ± 0.02 |
| BOCSC(C)=S | 1.59 ± 0.02 |

| isomer | energy |
|---|---|
| C=NS/C=C1/COC(=C)S1 | 0.00 |
| C#CS/C(=C\SN=C)CO | 1.34 ± 0.03 |
| C#CSC1(CSN=C)CO1 | 1.86 ± 0.03 |
| C=NS/C=C1/COC[C]S1 | 2.01 ± 0.03 |